Isomers, calculated energies in kJ/mol (gas phase, electronic energies; best shapes found; ±3 kJ/mol)

OC(O)([SiH3])Cc1ccncc1  0
O[C@@]1([SiH3])C[C@@]2(C=CN=CC2)O1  165
OC1(O)CC2=CC(N=CC2)[SiH2]1  195

CC12CCCC1=CSC2  0
C=CC1=CSCC1(C)C  44
C=C[C@@]12CSC[C@]1(C)C2  80
C=CC(=C)C(C)(C)C=S  138
C=CC1[C]SCC1(C)C  238

NC(=O)CC(O)(O)C=O  0
N=C1CC(O)(O)C(O)O1  44
N=C(O)CC(O)(O)C=O  61
NC1=CC(O)(O)C(O)O1  74
N/C(O)=C/C(O)(O)C=O  90
N[C@@]1(O)C[C@](O)(C=O)O1  104

C=C(CC)n1cccc1  0
C=CC(C)n1cccc1  13
C=CCCn1cccc1  19
c1ccn(C2CCC2)c1  28
C=C=C/C=N/C1CCC1  204